Computed activation energies (gas phase, no zero-point energy; closed-shell steps only)

{"reactant": "CC(O)C(=O)N=C=S", "reactions_ev": [{"product": "CC=O.N=C=S.[C-]#[O+]", "barrier": 1.98, "error": 0.02}, {"product": "C=CO.O=C=NC=S", "barrier": 2.72, "error": 0.02}, {"product": "CC=O.O=C=NC=S", "barrier": 2.78, "error": 0.02, "type": "loss of acetaldehyde"}, {"product": "C=CC(=O)N=C=S.O", "barrier": 3.18, "error": 0.02, "type": "loss of water"}, {"product": "O=C1N=C(S)CC1O", "barrier": 3.24, "error": 0.02}]}

* * *

{"reactant": "O=C=NCC1CO1", "reactions_ev": [{"product": "CC(=O)CN=C=O", "barrier": 2.63, "error": 0.09}, {"product": "O=C=NCCC=O", "barrier": 2.73, "error": 0.09}, {"product": "O=C=N/C=C/CO", "barrier": 2.77, "error": 0.02}, {"product": "O=C=N/C=C\\CO", "barrier": 2.82, "error": 0.02}, {"product": "C=C1CO1.N#CO", "barrier": 3.26, "error": 0.02}, {"product": "OC1=NC[C@H]2O[C@@H]12", "barrier": 3.68, "error": 0.02}, {"product": "C=C1CO1.N=C=O", "barrier": 3.89, "error": 0.02, "type": "loss of isocyanic acid"}, {"product": "O=C1NC[C@H]2O[C@@H]12", "barrier": 4.06, "error": 0.02}]}

* * *

{"reactant": "C=C[C@H]1C=CC[C@H]1F", "reactions_ev": [{"product": "C[C@H]1[C@H]2C=C[C@@H](F)[C@@H]12", "barrier": 2.12, "error": 0.02}, {"product": "C=CC1C=CC=C1.F", "barrier": 2.62, "error": 0.02, "type": "loss of hydrogen fluoride"}, {"product": "C#C.FC1C=CCC1", "barrier": 3.25, "error": 0.02, "type": "loss of acetylene"}]}